Calculated reaction path (electronic energies, gas phase; from a machine-learned potential, ±0.7 kcal/mol)

C=C(CC)C(=O)/C(O)=N/C → CCC1=C(O)C(=O)N(C)C1

21
reactant, positions in Å
C 0.079 -1.877 -0.208
C 0.352 -0.726 -0.837
C 1.348 -0.637 -1.961
C 2.626 0.089 -1.547
C -0.347 0.538 -0.517
O -0.264 1.496 -1.273
C -1.204 0.768 0.715
O -1.835 1.957 0.665
N -1.280 -0.046 1.680
C -2.108 0.333 2.814
H -0.624 -1.921 0.608
H 0.580 -2.785 -0.518
H 0.894 -0.114 -2.802
H 1.585 -1.649 -2.288
H 2.410 1.111 -1.241
H 3.330 0.128 -2.376
H 3.108 -0.423 -0.715
H -1.514 2.380 -0.150
H -3.086 -0.139 2.708
H -2.253 1.409 2.902
H -1.650 -0.055 3.720

21
transition state, 36.2 kcal/mol above the reactant
C -0.316 -1.557 -0.126
C 0.079 -0.518 -0.951
C 1.252 -0.600 -1.891
C 2.505 0.049 -1.307
C -0.554 0.688 -0.681
O -0.594 1.733 -1.457
C -1.175 0.917 0.643
O -1.822 1.989 0.743
N -0.858 -0.010 1.537
C -1.633 -0.000 2.763
H -1.337 -1.693 0.179
H 0.343 -2.408 0.010
H 0.979 -0.100 -2.822
H 1.445 -1.643 -2.138
H 2.329 1.101 -1.088
H 3.337 -0.020 -2.004
H 2.794 -0.443 -0.378
H -1.108 2.374 -0.888
H -2.466 -0.704 2.687
H -2.048 0.992 2.948
H -1.004 -0.307 3.595

21
product, -23.6 kcal/mol relative to the reactant
C -0.179 -0.864 0.471
C 0.151 -0.060 -0.760
C 1.106 -0.509 -1.814
C 2.562 -0.452 -1.351
C -0.538 1.084 -0.687
O -0.582 2.124 -1.538
C -1.355 1.131 0.545
O -2.083 2.057 0.870
N -1.119 -0.035 1.195
C -1.712 -0.389 2.456
H -0.629 -1.827 0.213
H 0.708 -1.062 1.082
H 0.975 0.127 -2.689
H 0.860 -1.528 -2.119
H 2.827 0.562 -1.054
H 3.234 -0.762 -2.149
H 2.732 -1.107 -0.496
H -1.198 2.757 -1.142
H -2.302 -1.302 2.368
H -2.363 0.429 2.755
H -0.947 -0.536 3.220

Bond lengths, start to saddle to product (Å; atoms in order): O8–H18 0.97, 1.82, 2.31; C1–N9 2.96, 2.33, 1.45; O6–H18 1.90, 1.00, 0.97